Computed reactant, transition state and product (gas phase, electronic energies; machine-learned potential, ±2 kJ/mol)

FC(F)CBr → F.F/C=C\Br (loss of hydrogen fluoride)

Start (Å)
C -0.23 -0.68 0.20
Br 0.73 -1.88 -0.95
C 0.14 0.76 -0.05
F -0.14 1.12 -1.32
F 1.46 0.96 0.16
H -1.29 -0.82 0.02
H 0.02 -0.94 1.23
H -0.41 1.42 0.62

Saddle point (Å), 296 kJ/mol above the start
C -0.02 -0.73 0.27
Br 1.05 -2.05 -0.57
C 0.38 0.62 0.18
F -1.13 0.97 -0.96
F 1.36 0.98 -0.57
H -0.93 -0.20 -0.52
H -0.46 -1.03 1.21
H 0.03 1.38 0.87

Product (Å), +83 kJ/mol from the start
C 0.31 -0.68 0.48
Br 1.09 -2.04 -0.54
C 0.72 0.58 0.44
F -2.09 0.46 -1.32
F 1.72 0.99 -0.34
H -1.27 0.22 -0.98
H -0.49 -0.97 1.14
H 0.28 1.37 1.03

Bond lengths, start to saddle to product (Å; atoms in order): C1–H6 1.09, 1.32, 2.33; C3–F4 1.35, 1.93, 3.32; F4–H6 2.62, 1.27, 0.92


C=NCCC(C)(C)CO → C=NCCC(C)C.C=O (loss of formaldehyde)

Start (Å)
C 1.51 -2.59 2.28
N 0.72 -2.54 1.29
C -0.01 -1.30 1.10
C 0.41 -0.67 -0.22
C -0.36 0.60 -0.62
C -1.82 0.27 -0.91
C -0.28 1.67 0.47
C 0.25 1.15 -1.91
O 1.62 1.49 -1.81
H 2.08 -3.50 2.45
H 1.65 -1.76 2.97
H 0.17 -0.60 1.94
H -1.07 -1.54 1.08
H 0.30 -1.42 -1.00
H 1.48 -0.42 -0.16
H -2.34 -0.07 -0.02
H -2.35 1.16 -1.28
H -1.90 -0.50 -1.67
H -0.81 1.37 1.37
H 0.76 1.87 0.76
H -0.72 2.60 0.12
H 0.19 0.39 -2.69
H -0.34 2.01 -2.24
H 1.70 2.26 -1.24

Saddle point (Å), 385 kJ/mol above the start
C 1.68 -2.49 2.39
N 0.89 -2.45 1.40
C 0.13 -1.23 1.21
C 0.50 -0.61 -0.13
C -0.34 0.61 -0.52
C -1.77 0.25 -0.87
C -0.27 1.76 0.47
C 0.20 1.19 -2.32
O 1.46 1.64 -2.28
H 2.27 -3.38 2.56
H 1.79 -1.66 3.09
H 0.31 -0.51 2.02
H -0.93 -1.49 1.22
H 0.40 -1.37 -0.91
H 1.56 -0.33 -0.11
H -2.29 -0.10 0.02
H -2.31 1.12 -1.24
H -1.82 -0.53 -1.62
H -0.75 1.49 1.41
H 0.76 2.04 0.69
H -0.78 2.64 0.07
H 0.01 0.23 -2.81
H -0.61 1.91 -2.46
H 0.74 1.18 -1.21

Product (Å), +78 kJ/mol from the start
C 1.30 -2.75 2.67
N 0.73 -2.57 1.55
C 0.06 -1.29 1.35
C 0.74 -0.53 0.22
C 0.07 0.78 -0.17
C -1.34 0.57 -0.72
C 0.05 1.79 0.97
C -0.31 1.08 -3.90
O 0.62 1.78 -3.59
H 1.83 -3.67 2.85
H 1.28 -2.00 3.47
H 0.06 -0.70 2.27
H -0.97 -1.51 1.09
H 0.78 -1.19 -0.65
H 1.77 -0.33 0.51
H -2.02 0.23 0.06
H -1.74 1.51 -1.11
H -1.35 -0.17 -1.51
H -0.59 1.46 1.78
H 1.05 1.95 1.38
H -0.32 2.76 0.63
H -0.23 -0.01 -3.94
H -1.29 1.52 -4.17
H 0.67 1.21 -0.98

Changing bonds at start, saddle and product (Å; atoms numbered as listed): C5–C8 1.53, 1.96, 3.76; O9–H24 0.96, 1.36, 2.67; C5–H24 2.72, 1.41, 1.09